Calculated reaction energies (electronic energies, gas phase; reactants and products apart; closed-shell steps only)

Reactions of CCSCCO

| product | reaction energy (kJ/mol) |
|---|---|
| C=CSCC.O | 50 ± 2 |
| C=C.OCCS | 106 ± 2 |
| CC=O.CCS | 46 ± 2 |
| CCOCCS | 33 ± 2 |
| C=O.CCSC | 86 ± 2 |
| CCSCC=O.[H][H] | 105 ± 2 |

Reactions of CCC(C)C(=N)B(C)N

| product | reaction energy (kJ/mol) |
|---|---|
| CBN.CCC(C)C#N | 43 ± 3 |
| CC/C(C)=C(\N)B(C)N | 2 ± 3 |
| C.CCC(C)C(=N)B=N | 142 ± 3 |
| C=BN.CCC(C)C=N | 226 ± 3 |
| CCC(C=N)CB(C)N | 6 ± 3 |

Reactions of COC1=C(N)OO1.O=C1CC1(O)O

| product | reaction energy (kJ/mol) |
|---|---|
| COC1=C(NC2(O)CC2(O)O)OO1 | -117 ± 4 |

Reactions of C=C=C(C)PC.CC1(S)B2C=C21

| product | reaction energy (kJ/mol) |
|---|---|
| C=C(S[C@@]1(C)B2C=C21)[C@H](C)PC | -135 ± 4 |

Reactions of CC1[SiH2]N1/N=C(/N)F

| product | reaction energy (kJ/mol) |
|---|---|
| C=C[SiH2]/N=N\C(N)F | -8 ± 2 |
| CC1[SiH2]N1NC(=N)F | 15 ± 2 |
| C=C[SiH2]N/N=C(/N)F | -103 ± 2 |

Reactions of CC(C)(CN)NOC(=N)N

| product | reaction energy (kJ/mol) |
|---|---|
| CC(C)=NCN.NC(N)=O | -151 ± 3 |
| CC(C)(CN)NO.N=C=N | 99 ± 3 |
| CC(C)(CN)NOC#N.N | 115 ± 3 |
| C.C/C(CN)=N\OC(=N)N | 32 ± 3 |